Calculated relative energies of isomers, kcal/mol (electronic energies, gas phase; best shapes found; from a machine-learned potential, ±0.5 kcal/mol)

CN[C@H]1C[C@@]12CCCOCO2 < C=CC/C(=C\CNC)OCO < C=CC[C@]1(OCO)C[C@@H]1NC
0.0, 4.8, 11.4

C=C/C(CC)=N/C < C=C=C(CC)NC < CCC1=C(C)N1C
0.0, 17.3, 48.4

CC(O)(C=O)CN < CNC(O)C(C)=O < C[C@]1(O)CN[C@@H]1O
0.0, 0.5, 14.4

C=C(O)/C=C\C=S < CC(=O)C=C=CS < C=C(O)/C=C1\CS1 < C#C/C=C(/O)CS < C=C(O)C=C=CS < C/C(O)=C\C1=CS1
0.0, 5.3, 7.5, 14.8, 15.2, 27.2